Computed barriers and reaction energies (gas phase, electronic energies; products apart; closed-shell steps only)

CC(C)N(C)COC(=[CH2:1])[OH:2]>>CC(C)N(C)COC([CH3:1])=[O:2]
broken O2-H3; formed C1-H3
activation energy 196 ± 3 kJ/mol; ΔE -108 ± 3 kJ/mol

CC(C)N(C)C[O:3][C:2](O)=[CH2:1]>>CC(C)N(C)C[OH:3].O[C:2]#[CH:1]
broken C1-H4, C2-O3; formed O3-H4
activation energy 374 ± 3 kJ/mol; ΔE +202 ± 3 kJ/mol

CC(C)N(C)CO[C:2](=[CH2:1])[OH:3]>>CC(C)N(C)CO[C:2]#[CH:1].[OH2:3]
broken C1-H4, C2-O3; formed O3-H4
activation energy 383 ± 3 kJ/mol; ΔE +176 ± 3 kJ/mol

C=C(O)OCN(C)[CH:1]([CH3:2])[CH3:3]>>C=C(O)OCN(C)[CH:1]=[CH2:2].[CH4:3]
broken C1-C3, C2-H4; formed C3-H4
activation energy 384 ± 9 kJ/mol; ΔE +68 ± 3 kJ/mol

* * *

C1CC([NH2:2])=C1N=[CH2:1]>>C1C/C(=N/[CH3:1])C1=[NH:2]
broken N2-H3; formed C1-H3
activation energy 150 ± 2 kJ/mol; ΔE -4 ± 2 kJ/mol

C=NC1=C(N)[CH2:1][CH2:2]1>>C=NC(C(N)=[CH2:1])=[CH2:2]
broken C1-C2
activation energy 155 ± 2 kJ/mol; ΔE -12 ± 2 kJ/mol

N[C:2]1=C(N=[CH2:1])[CH2:3]C1>>N[C@:2]12C[C@H:3]1/C2=N\[CH3:1]
broken C3-H4; formed C1-H4, C2-C3
activation energy 280 ± 2 kJ/mol; ΔE +121 ± 2 kJ/mol

NC1=C(N=[CH2:1])C[CH2:2]1>>NC1=[CH:2]C/C1=N\[CH3:1]
broken C2-H3; formed C1-H3
activation energy 330 ± 2 kJ/mol; ΔE -3 ± 2 kJ/mol

C=NC1=[C:1]([NH2:2])[CH2:3]C1>>C=NC(C[CH3:3])=[C:1]=[NH:2]
broken C1-C3, N2-H4; formed C3-H4
activation energy 390 ± 2 kJ/mol; ΔE +28 ± 2 kJ/mol

* * *

C=C1C=N[N:3]2[CH:1](C1)[C:2]2=O>>C=C1C=N[NH:3][C:1](=[C:2]=O)C1
broken C1-H4, C2-N3; formed N3-H4
activation energy 221 ± 3 kJ/mol; ΔE -61 ± 3 kJ/mol

C1=NN2C(C[C:1]1=[CH2:4])[C:2]2=[O:3]>>C1=NN2[C@H](C[C@@:1]13[O:3][CH2:4]3)[C:2]2
broken C2-O3; formed C1-O3, O3-C4
activation energy 425 ± 4 kJ/mol; ΔE +255 ± 3 kJ/mol